Calculated reactions and barriers (gas phase, no zero-point energy; relative to separate molecules; products apart, ions in contact; closed-shell steps only; machine-learned potential)

[BrH:3].[O-][N+](C=[CH2:1])=[O:2]>>[O-]/[N+](=C/[CH2:1][Br:3])[OH:2]
broken Br3-H4; formed C1-Br3, O2-H4
barrier 55 ± 2 kJ/mol, reaction energy -33 ± 2 kJ/mol

O=[N+]([O-])[CH:2]=[CH2:1].[BrH:3]>>O=[N+]([O-])[CH2:2][CH2:1][Br:3]
broken Br3-H4; formed C1-Br3, C2-H4
barrier 177 ± 2 kJ/mol, reaction energy -87 ± 2 kJ/mol

O=[N+]([O-])[CH:2]=[CH2:1].[BrH:3]>>O=[N+]([O-])[CH:2]([CH3:1])[Br:3]
broken Br3-H4; formed C1-H4, C2-Br3
barrier 186 ± 9 kJ/mol, reaction energy -81 ± 2 kJ/mol

C=C[N+:1](=O)[O-:2].[BrH:3]>>C=C[N:1]=O.[OH:2][Br:3]
broken N1-O2, Br3-H4; formed O2-Br3, O2-H4
barrier 188 ± 9 kJ/mol, reaction energy 102 ± 2 kJ/mol


[BrH:3].[O-][N+](/C=[CH:1]/CF)=[O:2]>>[O-]/[N+](=C/[CH:1](CF)[Br:3])[OH:2]
broken Br3-H4; formed C1-Br3, O2-H4
barrier 56 ± 2 kJ/mol, reaction energy -32 ± 2 kJ/mol

O=[N+]([O-])/[CH:2]=[CH:1]/CF.[BrH:3]>>O=[N+]([O-])[CH:2]([CH2:1]CF)[Br:3]
broken Br3-H4; formed C1-H4, C2-Br3
barrier 201 ± 9 kJ/mol, reaction energy -76 ± 2 kJ/mol


[BrH:3].[SiH3]/C=C\[N+](=[O:1])[O-:2]>>[SiH3]/C=C\N([O:1][Br:3])[OH:2]
broken Br3-H4; formed O1-Br3, O2-H4
barrier 99 ± 2 kJ/mol, reaction energy 94 ± 2 kJ/mol

O=[N+:2](/[CH:1]=C\[SiH3])[O-:3].[BrH:4]>>O=[N:2][OH:3].[SiH3]/C=[CH:1]\[Br:4]
broken C1-N2, Br4-H5; formed C1-Br4, O3-H5
barrier 164 ± 9 kJ/mol, reaction energy -3 ± 2 kJ/mol

O=[N+]([O-])/[CH:2]=[CH:1]\[SiH3].[BrH:3]>>O=[N+]([O-])[CH2:2][CH:1]([SiH3])[Br:3]
broken Br3-H4; formed C1-Br3, C2-H4
barrier 167 ± 2 kJ/mol, reaction energy -75 ± 2 kJ/mol

O=[N+]([O-])/[CH:2]=[CH:1]\[SiH3].[BrH:3]>>O=[N+]([O-])[CH:2]([CH2:1][SiH3])[Br:3]
broken Br3-H4; formed C1-H4, C2-Br3
barrier 179 ± 9 kJ/mol, reaction energy -65 ± 2 kJ/mol

O=[N+:1](/C=C\[SiH3])[O-:2].[BrH:3]>>O=[N:1]/C=C\[SiH3].[OH:2][Br:3]
broken N1-O2, Br3-H4; formed O2-Br3, O2-H4
barrier 191 ± 9 kJ/mol, reaction energy 109 ± 2 kJ/mol


O=[N+](/C=[CH:1]/C(F)F)[O-:2].[ClH:3]>>[O-]/[N+](=C/[CH:1](C(F)F)[Cl:3])[OH:2]
broken Cl3-H4; formed C1-Cl3, O2-H4
barrier 72 ± 3 kJ/mol, reaction energy -25 ± 3 kJ/mol

[ClH:3].[O-][N+](/C=[CH:1]/C(F)F)=[O:2]>>[O-]/[N+](=C\[CH:1](C(F)F)[Cl:3])[OH:2]
broken Cl3-H4; formed C1-Cl3, O2-H4
barrier 150 ± 3 kJ/mol, reaction energy -32 ± 3 kJ/mol

O=[N+]([O-])/[CH:2]=[CH:1]/C(F)F.[ClH:3]>>O=[N+]([O-])[CH2:2][CH:1](C(F)F)[Cl:3]
broken Cl3-H4; formed C1-Cl3, C2-H4
barrier 203 ± 3 kJ/mol, reaction energy -83 ± 3 kJ/mol

O=[N+:2](/[CH:1]=C/C(F)F)[O-:3].[ClH:4]>>FC(F)/C=[CH:1]/[Cl:4].O=[N:2][OH:3]
broken C1-N2, Cl4-H5; formed C1-Cl4, O3-H5
barrier 203 ± 3 kJ/mol, reaction energy -8 ± 3 kJ/mol

O=[N+]([O-])/[CH:2]=[CH:1]/C(F)F.[ClH:3]>>O=[N+]([O-])[CH:2]([CH2:1]C(F)F)[Cl:3]
broken Cl3-H4; formed C1-H4, C2-Cl3
barrier 221 ± 3 kJ/mol, reaction energy -76 ± 3 kJ/mol

O=[N+:1](/C=C/C(F)F)[O-:2].[ClH:3]>>O=[N:1]/C=C/C(F)F.[OH:2][Cl:3]
broken N1-O2, Cl3-H4; formed O2-Cl3, O2-H4
barrier 239 ± 9 kJ/mol, reaction energy 144 ± 3 kJ/mol


[ClH:3].[O-][N+](/C=[CH:1]/CO)=[O:2]>>[O-]/[N+](=C/[CH:1](CO)[Cl:3])[OH:2]
broken Cl3-H4; formed C1-Cl3, O2-H4
barrier 56 ± 2 kJ/mol, reaction energy -17 ± 2 kJ/mol

O=[N+:2](/[CH:1]=C/CO)[O-:3].[ClH:4]>>O=[N:2][OH:3].OC/C=[CH:1]/[Cl:4]
broken C1-N2, Cl4-H5; formed C1-Cl4, O3-H5
barrier 225 ± 3 kJ/mol, reaction energy 2 ± 2 kJ/mol

O=[N+:1](/C=C/CO)[O-:2].[ClH:3]>>O=[N:1]/C=C/CO.[OH:2][Cl:3]
broken N1-O2, Cl3-H4; formed O2-Cl3, O2-H4
barrier 248 ± 9 kJ/mol, reaction energy 153 ± 2 kJ/mol


[ClH:4].[O-][N+:2](/[CH:1]=C\C1CO1)=[O:3]>>C(/C1CO1)=[CH:1]/[Cl:4].O=[N:2][OH:3]
broken C1-N2, Cl4-H5; formed C1-Cl4, O3-H5
barrier 181 ± 9 kJ/mol, reaction energy -8 ± 3 kJ/mol


O=[N+](/C=C\C(F)(F)F)[O-:1].[ClH:2]>>O=[N+](/C=C\C(F)(F)F)[OH:1].[Cl-:2]
broken Cl2-H3; formed O1-H3
barrier 128 ± 3 kJ/mol, reaction energy 121 ± 3 kJ/mol

O=[N+:2](/[CH:1]=C\C(F)(F)F)[O-:3].[ClH:4]>>FC(F)(F)/C=[CH:1]\[Cl:4].O=[N:2][OH:3]
broken C1-N2, Cl4-H5; formed C1-Cl4, O3-H5
barrier 167 ± 3 kJ/mol, reaction energy -27 ± 3 kJ/mol

O=[N+:1](/C=C\C(F)(F)F)[O-:2].[ClH:3]>>O=[N:1]/C=C\C(F)(F)F.[OH:2][Cl:3]
broken N1-O2, Cl3-H4; formed O2-Cl3, O2-H4
barrier 247 ± 9 kJ/mol, reaction energy 136 ± 3 kJ/mol


[ClH:3].[O-][N+](C=[CH2:1])=[O:2]>>[O-]/[N+](=C/[CH2:1][Cl:3])[OH:2]
broken Cl3-H4; formed C1-Cl3, O2-H4
barrier 75 ± 2 kJ/mol, reaction energy -20 ± 2 kJ/mol

C=C[N+]([O-])=[O:1].[ClH:2]>>C=C[N+](=O)[OH:1].[Cl-:2]
broken Cl2-H3; formed O1-H3
barrier 131 ± 2 kJ/mol, reaction energy 127 ± 2 kJ/mol

C=[CH:1][N+:2]([O-])=[O:3].[ClH:4]>>C=[CH:1][Cl:4].O=[N:2][OH:3]
broken C1-N2, Cl4-H5; formed C1-Cl4, O3-H5
barrier 184 ± 9 kJ/mol, reaction energy -1 ± 2 kJ/mol

O=[N+]([O-])[CH:2]=[CH2:1].[ClH:3]>>O=[N+]([O-])[CH2:2][CH2:1][Cl:3]
broken Cl3-H4; formed C1-Cl3, C2-H4
barrier 195 ± 2 kJ/mol, reaction energy -78 ± 2 kJ/mol

O=[N+]([O-])[CH:2]=[CH2:1].[ClH:3]>>O=[N+]([O-])[CH:2]([CH3:1])[Cl:3]
broken Cl3-H4; formed C1-H4, C2-Cl3
barrier 213 ± 2 kJ/mol, reaction energy -74 ± 2 kJ/mol

C=C[N+:1](=O)[O-:2].[ClH:3]>>C=C[N:1]=O.[OH:2][Cl:3]
broken N1-O2, Cl3-H4; formed O2-Cl3, O2-H4
barrier 243 ± 9 kJ/mol, reaction energy 146 ± 2 kJ/mol


O=[N+](/C=[CH:1]\CCl)[O-:2].[CH:3]#[N:4]>>[O-][N+]1=C[CH:1](CCl)[N:4]=[CH:3][O:2]1
formed C1-N4, O2-C3
barrier 133 ± 3 kJ/mol, reaction energy -44 ± 3 kJ/mol


CC(C)/C=[CH:1]\[N+:2]([O-])=[O:3].[CH:4]#[N:5]>>CC(C)/C=[CH:1]\[N:5]=[CH:4]/[O:3][N:2]=O
broken C1-N2; formed C1-N5, O3-C4
barrier 273 ± 3 kJ/mol, reaction energy -52 ± 3 kJ/mol


O=[N+](/C=[CH:1]\C(F)F)[O-:2].[CH:3]#[N:4]>>[O-][N+]1=C[CH:1](C(F)F)[N:4]=[CH:3][O:2]1
formed C1-N4, O2-C3
barrier 127 ± 3 kJ/mol, reaction energy -53 ± 3 kJ/mol

[CH:4]#[N:5].[O-][N+:2](/[CH:1]=C\C(F)F)=[O:3]>>O=[N:2][O:3]/[CH:4]=[N:5]\[CH:1]=C/C(F)F
broken C1-N2; formed C1-N5, O3-C4
barrier 249 ± 3 kJ/mol, reaction energy -71 ± 3 kJ/mol


CS/[CH:1]=C/[N+](=O)[O-:2].[CH:3]#[N:4]>>CS[CH:1]1C=[N+]([O-])[O:2][CH:3]=[N:4]1
formed C1-N4, O2-C3
barrier 128 ± 3 kJ/mol, reaction energy -28 ± 3 kJ/mol

C#[N:3].CS/C=C/[N+:1](=O)[O-:2]>>C#[N+:3][O-:2].CS/C=C/[N:1]=O
broken N1-O2; formed O2-N3
barrier 397 ± 3 kJ/mol, reaction energy 171 ± 3 kJ/mol